Isomers by computed energy, kJ/mol (gas phase, electronic energies; best shapes found; from a machine-learned potential, ±3 kJ/mol)

isomer,energy
O=CNCC(=S)OCO,0
O/C=N\CC(=S)OCO,49
OCOC1(S)CN=CO1,53

isomer,energy
C[Si](C)(C)[C@@H]1C=C[C@H]([N+](=O)[O-])C=C1,0
C[Si](C)(C)[C@@H]1C=C[C@H](ON=O)C=C1,9
C[Si](C)(C)[C@H]1C=CC=C[C@H]1ON=O,15

isomer,energy
OCC1CNCC1=S,0
OCC1=C(S)CNC1,18
C1NC[C@H]2SOC[C@H]12,74
C=NC/C(S)=C\CO,81
O/C=C/CNCC=S,85
OC[C@H]1CN2C[C@@]12S,140

isomer,energy
N#CC[C@@H]1C=C[C@H](O)C=C1,0
N#CCC1=C[C@H]2[C@@H](O)[C@H]2C1,53
C=CC(/C=C\C=O)CC#N,69
C=CC(O)/C=C\C=C/C#N,94

isomer,energy
COC(O)(Cl)C#N,0
C/C(=N\O)C(=O)Cl,45
CO/C(Cl)=C/N=O,226
COC(Cl)=C=NO,269

isomer,energy
BrC1C=CC=CC1,0
BrC1C=CCC=C1,2
BrC1=C[C@H]2C[C@H]2C1,58

isomer,energy
NC(=O)NC(O)C(N)=O,0
NC1=N[C@H](O)[C@](N)(O)O1,103
N=C1N[C@H](O)[C@](N)(O)O1,119
N=C(O)C(O)/N=C(/N)O,124
N[C@@]1(O)OC(=[NH2+])N[C@@H]1[O-],185

isomer,energy
N#CC(=C=O)PC=O,0
O=C=C=C=NC(=O)P,64
O=C=C=C=[N+]=CP[O-],91
O=C=C=C/N=C\P=O,103
O=C=C=C=NC1OP1,117

isomer,energy
C/C=C(/CCC)C[SiH2]N,0
C/C=C(\CN)CCC[SiH3],138
C/C=C(\CN)CC(C)[SiH3],139
C/C=C(/CCC)C(N)[SiH3],142
CCC[C@]1(CC)N[C@H]1[SiH3],168

isomer,energy
CC/C(=C\C=O)N(C)C,0
CN(C)C1=CCOCC1,26
C=C/C(=C\CO)N(C)C,79